Isomers by computed energy, kcal/mol (electronic energies, gas phase; best shapes found; machine-learned potential, ±0.6 kcal/mol)

| isomer | energy |
|---|---|
| CNCCC(=N)NC | 0.0 |
| CNC1CCNCN1 | 2.3 |
| C=NCCC(N)NC | 14.6 |